Isomers by computed energy, eV (gas phase, electronic energies; best shapes found; from a machine-learned potential, ±0.03 eV)

isomer,energy
C/C=N/C(=N)C1(F)CPC1=O,0.00
C/C=N/C1=NC(=O)C1(F)CP,0.26
C/C=[NH+]/C(=N)C1(F)CP=C1[O-],0.90

isomer,energy
CCN(O)[SiH2]CO,0.00
CCN(O)C(O)[SiH3],0.63
CC[NH+](O)C(O)[SiH2-],2.32